Easiest reactions found, calculated (gas phase, no zero-point energy; products apart; ±2 kJ/mol)

O=CC1CCON1F
* C1=NOCC1.O=CF, Ea = 100 kJ/mol   ΔE = -145 kJ/mol
* F.O=CC1=NOCC1, Ea = 130 kJ/mol   ΔE = -153 kJ/mol  (loss of hydrogen fluoride)
* O=CN1OCCC1F, Ea = 204 kJ/mol   ΔE = -184 kJ/mol
* O=CC(CCF)N=O, Ea = 248 kJ/mol   ΔE = -73 kJ/mol
* O/C=C1\CCON1F, Ea = 303 kJ/mol   ΔE = 33 kJ/mol  ([1,3] hydrogen shift)